Isomers by computed energy, kJ/mol (gas phase, electronic energies; best shapes found; ±3 kJ/mol)

C#C/C(P)=C\C  0
C#CC(=P)CC  0
C=C=C(P)C=C  3
C=C1P/C1=C/C  8

---

CSN(C=O)C/C=N\O  0
CSN1CC=NOC1O  36
CSNC/C=N\OC=O  36
CSN(C=O)C/C=[NH+]\[O-]  40
CSN(C=O)CCN=O  60

---

N#CC1CSC1  0
C=CCSC#N  21
C1=NC12CSC2  169
N#C[C-]1C[SH+]C1  300

---

C=C1C(=N)N[C@H](C)[C@H]1F  0
C=C(C(=N)N)/C(F)=C/C  39
C=C/C(F)=C(\C)C(=N)N  43
C=C/C(F)=C(/C)C(=N)N  47
CC1CC(C(=N)N)=C1F  68
C/C=C(\F)C1(C)NC1=N  160